Calculated reactions, lowest barriers found (gas phase, electronic energies; products apart, ions in contact; closed-shell steps only; machine-learned potential)

Reactant: COC(=O)C(C=O)CCC#N
Product: C=C(C=O)C(=O)OC.C=C=N
Reaction energy: 206 ± 3 kJ/mol
Barrier: 254 ± 3 kJ/mol

Reactant: COC(=O)C(C=O)CCC#N
Product: COC(=O)/C(=C/O)CCC#N
Reaction energy: 6 ± 3 kJ/mol
Barrier: 263 ± 3 kJ/mol

Reactant: COC(=O)C(C=O)CCC#N
Product: COC(=O)C1=COC(=N)CC1
Reaction energy: 0 ± 3 kJ/mol
Barrier: 265 ± 3 kJ/mol

Reactant: COC(=O)C(C=O)CCC#N
Product: CO.N#CCCC(=C=O)C=O
Reaction energy: 152 ± 3 kJ/mol
Barrier: 281 ± 3 kJ/mol

Reactant: COC(=O)C(C=O)CCC#N
Product: CO[C@]1(O)N=C=CC[C@H]1C=O
Reaction energy: 262 ± 3 kJ/mol
Barrier: 307 ± 3 kJ/mol

Reactant: COC(=O)C(C=O)CCC#N
Product: COC(=O)C(C=O)CC=C=N
Reaction energy: 118 ± 3 kJ/mol
Barrier: 395 ± 3 kJ/mol

---

Reactant: CC#CC(C=O)C[SiH3]
Product: CC#CC1CO[SiH2]C1
Reaction energy: -150 ± 2 kJ/mol
Barrier: 191 ± 2 kJ/mol

Reactant: CC#CC(C=O)C[SiH3]
Product: CC(=C=CC[SiH3])C=O
Reaction energy: -23 ± 2 kJ/mol
Barrier: 226 ± 2 kJ/mol

Reactant: CC#CC(C=O)C[SiH3]
Product: Cc1cc(C[SiH3])co1
Reaction energy: -143 ± 2 kJ/mol
Barrier: 240 ± 2 kJ/mol

Reactant: CC#CC(C=O)C[SiH3]
Product: CC1=C=C(C[SiH3])CO1
Reaction energy: 110 ± 2 kJ/mol
Barrier: 250 ± 2 kJ/mol

Reactant: CC#CC(C=O)C[SiH3]
Product: CC1=CC(C=O)C[SiH2]1
Reaction energy: -149 ± 2 kJ/mol
Barrier: 252 ± 2 kJ/mol

---

Reactant: NC(C=O)CBr
Product: O=CC1C[NH2+]1.[Br-]
Reaction energy: 156 ± 2 kJ/mol
Barrier: 175 ± 2 kJ/mol

Reactant: NC(C=O)CBr
Product: NC1(CBr)CO1
Reaction energy: 63 ± 2 kJ/mol
Barrier: 210 ± 2 kJ/mol

Reactant: NC(C=O)CBr
Product: C=CN.O=CBr
Reaction energy: 74 ± 2 kJ/mol
Barrier: 217 ± 2 kJ/mol

Reactant: NC(C=O)CBr
Product: [Br-].[NH2+]=CCC=O
Reaction energy: 31 ± 2 kJ/mol
Barrier: 219 ± 2 kJ/mol

Reactant: NC(C=O)CBr
Product: Br.C=C(N)C=O
Reaction energy: 42 ± 2 kJ/mol
Barrier: 243 ± 2 kJ/mol

Reactant: NC(C=O)CBr
Product: O[C@H]1N[C@@H]1CBr
Reaction energy: 77 ± 2 kJ/mol
Barrier: 255 ± 2 kJ/mol

Reactant: NC(C=O)CBr
Product: N/C(=C/O)CBr
Reaction energy: 25 ± 2 kJ/mol
Barrier: 298 ± 2 kJ/mol

Reactant: NC(C=O)CBr
Product: N=CCBr.[C-]#[O+].[H][H]
Reaction energy: 135 ± 2 kJ/mol
Barrier: 309 ± 2 kJ/mol

Reactant: NC(C=O)CBr
Product: CBr.N=CC=O
Reaction energy: 89 ± 2 kJ/mol
Barrier: 461 ± 2 kJ/mol

---

Reactant: C=CCC(C=O)CCO
Product: C=CC[C@H]1CCO[C@@H]1O
Reaction energy: -38 ± 2 kJ/mol
Barrier: 148 ± 2 kJ/mol

Reactant: C=CCC(C=O)CCO
Product: OCC[C@H]1C=CC[C@H]1O
Reaction energy: -34 ± 2 kJ/mol
Barrier: 267 ± 2 kJ/mol

Reactant: C=CCC(C=O)CCO
Product: O=CC1CCCOCC1
Reaction energy: -38 ± 2 kJ/mol
Barrier: 267 ± 2 kJ/mol

Reactant: C=CCC(C=O)CCO
Product: CC1CC(CCO)=CO1
Reaction energy: -26 ± 2 kJ/mol
Barrier: 272 ± 2 kJ/mol

Reactant: C=CCC(C=O)CCO
Product: O=C1CCCC1CCO
Reaction energy: -110 ± 2 kJ/mol
Barrier: 278 ± 2 kJ/mol

Reactant: C=CCC(C=O)CCO
Product: C=CC/C(=C/O)CCO
Reaction energy: 29 ± 2 kJ/mol
Barrier: 315 ± 2 kJ/mol

---

Reactant: CC#CCC(C=O)COC
Product: C=C=C(C)O/C=C\COC
Reaction energy: 86 ± 2 kJ/mol
Barrier: 214 ± 2 kJ/mol

Reactant: CC#CCC(C=O)COC
Product: C=O.CC#C/C=C/COC
Reaction energy: 126 ± 2 kJ/mol
Barrier: 329 ± 2 kJ/mol

Reactant: CC#CCC(C=O)COC
Product: COC[C@H]1C=C=C(C)[C@@H]1O
Reaction energy: 178 ± 9 kJ/mol
Barrier: 354 ± 2 kJ/mol

Reactant: CC#CCC(C=O)COC
Product: CC#CC/C(=C\O)COC
Reaction energy: 36 ± 2 kJ/mol
Barrier: 360 ± 2 kJ/mol

Reactant: CC#CCC(C=O)COC
Product: COC[C@H]1C=C=C(C)[C@H]1O
Reaction energy: 175 ± 9 kJ/mol
Barrier: 364 ± 2 kJ/mol

---

Reactant: NCC(C=O)c1ccco1
Product: C=N.O/C=C/c1ccco1
Reaction energy: 115 ± 3 kJ/mol
Barrier: 165 ± 3 kJ/mol

Reactant: NCC(C=O)c1ccco1
Product: NC/C(=C\O)c1ccco1
Reaction energy: 1 ± 3 kJ/mol
Barrier: 189 ± 3 kJ/mol

Reactant: NCC(C=O)c1ccco1
Product: C=N.O=C/C=C1/CC=CO1
Reaction energy: 143 ± 3 kJ/mol
Barrier: 220 ± 3 kJ/mol

Reactant: NCC(C=O)c1ccco1
Product: NCC1=CO[C@H]2C=CO[C@@H]12
Reaction energy: 55 ± 3 kJ/mol
Barrier: 284 ± 3 kJ/mol